Calculated reactions, lowest barriers found (gas phase, electronic energies; products apart, ions in contact; closed-shell steps only; from a machine-learned potential)

{
  "reactant": "CSC(C)(CC=N)CCS",
  "reactions_kj_mol": [
    {
      "product": "C=C(CCS)SC.C=CN",
      "barrier": 235,
      "reaction_energy": 93,
      "error": 3
    },
    {
      "product": "C=C(CC=N)CCS.CS",
      "barrier": 292,
      "reaction_energy": 96,
      "error": 3,
      "type": "loss of methanethiol"
    },
    {
      "product": "CSC1(C)CCNSCC1",
      "barrier": 334,
      "reaction_energy": -9,
      "error": 3
    },
    {
      "product": "C=S.CSC(C)(C)CC=N",
      "barrier": 343,
      "reaction_energy": 103,
      "error": 3
    },
    {
      "product": "CSC(C)(C)CCSC=N",
      "barrier": 383,
      "reaction_energy": -13,
      "error": 3
    },
    {
      "product": "CCS.CS/C(C)=C/C=N",
      "barrier": 420,
      "reaction_energy": 66,
      "error": 3
    }
  ]
}
{
  "reactant": "SC1(Cl)CSCO1",
  "reactions_kj_mol": [
    {
      "product": "Cl.S=C1CSCO1",
      "barrier": 123,
      "reaction_energy": 18,
      "error": 2,
      "type": "loss of hydrogen chloride"
    },
    {
      "product": "Cl.SC1=CSCO1",
      "barrier": 134,
      "reaction_energy": 72,
      "error": 2,
      "type": "loss of hydrogen chloride"
    },
    {
      "product": "OCSCC(=S)Cl",
      "barrier": 172,
      "reaction_energy": 26,
      "error": 2
    }
  ]
}
{
  "reactant": "C=C1CCC(CCCC)O1",
  "reactions_kj_mol": [
    {
      "product": "C=C(O)CC/C=C/CCC",
      "barrier": 284,
      "reaction_energy": 48,
      "error": 2
    },
    {
      "product": "CCCC/C=C/CC(C)=O",
      "barrier": 301,
      "reaction_energy": 4,
      "error": 9
    },
    {
      "product": "C=CCCC(=O)CCCC",
      "barrier": 358,
      "reaction_energy": 7,
      "error": 2
    },
    {
      "product": "C=C=CCC(O)CCCC",
      "barrier": 382,
      "reaction_energy": 121,
      "error": 2
    }
  ]
}
{
  "reactant": "C#C[C@H](Br)[C@@]1(C)CO1",
  "reactions_kj_mol": [
    {
      "product": "C#C/C(Br)=C(\\C)CO",
      "barrier": 248,
      "reaction_energy": -46,
      "error": 2
    },
    {
      "product": "C#CC(Br)C(=C)CO",
      "barrier": 261,
      "reaction_energy": -30,
      "error": 2
    },
    {
      "product": "C=C(C)OC=C=CBr",
      "barrier": 273,
      "reaction_energy": -14,
      "error": 2
    },
    {
      "product": "C=C1CO1.C=C=CBr",
      "barrier": 295,
      "reaction_energy": 149,
      "error": 2
    },
    {
      "product": "C1C[C@@]2(CO2)[C@H]2[Br+][C-]12",
      "barrier": 320,
      "reaction_energy": 155,
      "error": 9
    }
  ]
}
{
  "reactant": "O=C1OC(N=S)[SiH2]1",
  "reactions_kj_mol": [
    {
      "product": "O=C1OC=[N+]([S-])[SiH2]1",
      "barrier": 53,
      "reaction_energy": -143,
      "error": 9,
      "type": "[1,2] shift of a group"
    },
    {
      "product": "O=C1OC=NS[SiH2]1",
      "barrier": 91,
      "reaction_energy": -198,
      "error": 9,
      "type": "[1,3] shift of a group"
    },
    {
      "product": "O=C1OSN=C[SiH2]1",
      "barrier": 181,
      "reaction_energy": -100,
      "error": 9,
      "type": "[3,3] sigmatropic shift"
    },
    {
      "product": "O=C1O/C(=N/S)[SiH2]1",
      "barrier": 183,
      "reaction_energy": -80,
      "error": 9,
      "type": "[1,3] hydrogen shift"
    }
  ]
}
{
  "reactant": "COC[O+]1CC1COC(=O)OC",
  "reactions_kj_mol": [
    {
      "product": "C=O.COC(=O)OCC1C[O+]1C",
      "barrier": 252,
      "reaction_energy": 37,
      "error": 2,
      "type": "loss of formaldehyde"
    }
  ]
}
{
  "reactant": "CCCC1OCN(C=O)C1=O",
  "reactions_kj_mol": [
    {
      "product": "CC/C=C/C(=O)N(C=O)CO",
      "barrier": 301,
      "reaction_energy": 31,
      "error": 3
    },
    {
      "product": "CCCC(=C=O)OC/N=C\\O",
      "barrier": 327,
      "reaction_energy": 210,
      "error": 3
    },
    {
      "product": "CCCC(OC)C(=O)N=C=O",
      "barrier": 350,
      "reaction_energy": 44,
      "error": 3
    },
    {
      "product": "CCCC(C=O)O/C=N/C=O",
      "barrier": 365,
      "reaction_energy": 105,
      "error": 3
    }
  ]
}
{
  "reactant": "C/C(N)=C(\\C)C(C)CS",
  "reactions_kj_mol": [
    {
      "product": "C[C@H]1CS[C@@](C)(N)[C@H]1C",
      "barrier": 146,
      "reaction_energy": -64,
      "error": 3
    },
    {
      "product": "C/C=C(/C)C(C)=N.CS",
      "barrier": 269,
      "reaction_energy": 78,
      "error": 3,
      "type": "loss of methanethiol"
    },
    {
      "product": "CC(=N)[C@H](C)[C@@H](C)CS",
      "barrier": 276,
      "reaction_energy": -14,
      "error": 3,
      "type": "[1,3] hydrogen shift"
    },
    {
      "product": "C.CC(=N)/C(C)=C\\CS",
      "barrier": 292,
      "reaction_energy": 70,
      "error": 3,
      "type": "loss of methane"
    },
    {
      "product": "C=S.CC/C(C)=C(/C)N",
      "barrier": 320,
      "reaction_energy": 116,
      "error": 3
    }
  ]
}